Fc1ccc(C2CO2)cc1 with 7 partners: lowest computed barriers found (electronic energies, gas phase; relative to separate molecules; from a machine-learned potential, ±4 kJ/mol)

- imidazole → F[C@@]12C=C[C@@]([C@H]3CO3)(C=C1)[C@H]1N=CN[C@H]12 (barrier 176 kJ/mol, reaction energy +71 kJ/mol)
- 1,3-butadiene → F[C@]12C=CC([C@@H]3CO3)=C[C@H]1CC=CC2 (barrier 155 kJ/mol, reaction energy -48 kJ/mol)
- borane → B[C@@]1([C@H]2CO2)C=C[C@H](F)C=C1 (barrier 160 kJ/mol, reaction energy +8 kJ/mol)
- diazomethane → FC1=CC=C([C@H]2CO2)[C@@H]2CN=N[C@H]12 (barrier 96 kJ/mol, reaction energy -18 kJ/mol)
- phosphaethene → FC1=C[C@H]2PC[C@@H]1C=C2[C@H]1CO1 (barrier 79 kJ/mol, reaction energy -27 kJ/mol)
- hydrogen chloride → OCC(Cl)c1ccc(F)cc1 (barrier 105 kJ/mol, reaction energy -124 kJ/mol)
- dimethylamine → C[NH+](C)CC([O-])c1ccc(F)cc1 (barrier 194 kJ/mol, reaction energy +30 kJ/mol)